Computed reactions, easiest found (gas phase, electronic energies; products apart; closed-shell steps only)

From C=C1NC(Cl)=C=NC1CC
* C=C=N.CC/C=N/C#CCl, ΔE = 28.8 ± 0.7 kcal/mol, barrier 61.0 ± 0.7 kcal/mol  (retro-[4+2] cycloaddition)
* [C-]#[N+]C(CC)C(=C)/N=C\Cl, ΔE = -23.6 ± 0.7 kcal/mol, barrier 64.1 ± 2.1 kcal/mol
* C=C1N=C=C=NC1CC.Cl, ΔE = 54.3 ± 0.8 kcal/mol, barrier 64.5 ± 2.1 kcal/mol  (loss of hydrogen chloride)
* CCC1N=C=C(Cl)N=C1C, ΔE = 1.1 ± 0.7 kcal/mol, barrier 71.1 ± 0.8 kcal/mol  ([1,3] hydrogen shift)

* * *

From C=C=C(CC)N(O)C(C)ON
* C=C/C(CC)=N/O.C=CON, ΔE = -5.7 ± 0.8 kcal/mol, barrier 49.6 ± 0.8 kcal/mol
* C=C=C(CC)N(O)C(C)[NH2+][O-], ΔE = 10.8 ± 0.8 kcal/mol, barrier 61.6 ± 2.1 kcal/mol  ([1,2] shift of a group)
* C=C=C(CC)NO.C=CON, ΔE = 24.4 ± 0.8 kcal/mol, barrier 78.8 ± 0.8 kcal/mol

* * *

From C/N=C(\C)C(C)(O)CO
* C=O.CN/C(C)=C(/C)O, ΔE = 27.7 ± 0.6 kcal/mol, barrier 39.7 ± 0.6 kcal/mol  (loss of formaldehyde)
* C/C=N\C.CC(=O)CO, ΔE = 19.3 ± 0.6 kcal/mol, barrier 100.2 ± 0.6 kcal/mol
* C/N=C(\C)C(C)O.C=O, ΔE = 24.2 ± 0.6 kcal/mol, barrier 102.1 ± 0.6 kcal/mol  (loss of formaldehyde)

* * *

From C[Si](C)(C)C(O)C(=O)C[N+](=O)[O-]
* C[Si](C)(C)O[N+](=O)C/C([O-])=C/O, ΔE = 14.5 ± 2.2 kcal/mol, barrier 41.5 ± 2.2 kcal/mol  ([1,5] shift of a group)
* C[Si](C)(C)C1O[N+]([O-])(O)CC1=O, ΔE = 35.7 ± 0.9 kcal/mol, barrier 48.1 ± 0.8 kcal/mol
* C=[N+]([O-])OC(=O)C(O)[Si](C)(C)C, ΔE = 9.2 ± 0.8 kcal/mol, barrier 50.4 ± 0.9 kcal/mol  ([1,3] shift of a group)
* C[Si](C)(C)O[N+](=O)C/C([O-])=C\O, ΔE = 16.6 ± 2.2 kcal/mol, barrier 50.4 ± 0.9 kcal/mol  ([1,5] shift of a group)
* C[Si](C)(C)C(O)C(=O)CON=O, ΔE = 0.7 ± 0.8 kcal/mol, barrier 66.0 ± 0.8 kcal/mol  ([1,2] shift of a group)
* C[Si](C)(C)C1OCC1=O.O=NO, ΔE = 26.5 ± 0.9 kcal/mol, barrier 71.7 ± 0.8 kcal/mol
* C[Si](C)(C)[C@@H](O)[C@]1([N+](=O)[O-])CO1, ΔE = 26.6 ± 0.9 kcal/mol, barrier 76.2 ± 0.9 kcal/mol

* * *

From O=C(Cc1cccs1)C(O)c1ccncc1
* Cc1cccs1.O=Cc1ccncc1.[C-]#[O+], ΔE = 18.8 ± 1.1 kcal/mol, barrier 69.5 ± 1.1 kcal/mol
* O=CCc1cccs1.O=Cc1ccncc1, ΔE = 20.4 ± 1.1 kcal/mol, barrier 100.1 ± 1.1 kcal/mol

* * *

From O=C(CO)COc1ccccc1
* C=C(CO)OC1C=CC=CC1=O, ΔE = 33.0 ± 0.5 kcal/mol, barrier 59.0 ± 0.5 kcal/mol  ([3,3] sigmatropic shift)
* O/C=C1\COC2(C=CC=CC2)O1, ΔE = 32.9 ± 0.5 kcal/mol, barrier 66.1 ± 0.5 kcal/mol
* O/C=C(/O)COc1ccccc1, ΔE = 11.9 ± 0.5 kcal/mol, barrier 73.4 ± 0.5 kcal/mol  ([1,3] hydrogen shift)
* C=O.O=CCOc1ccccc1, ΔE = 26.9 ± 0.5 kcal/mol, barrier 108.6 ± 0.5 kcal/mol  (loss of formaldehyde)
* COC(=O)COc1ccccc1, ΔE = -7.8 ± 0.5 kcal/mol, barrier 119.7 ± 2.1 kcal/mol